Loss of hydrogen bromide, calculated reaction energy and barrier (electronic energies, gas phase; products apart; closed-shell steps only; machine-learned potential, ±2 kJ/mol)

reaction energy, barrier in kJ/mol
C[C@@]12O[C@@H]1OC[C@@]2(F)Br | Br.C[C@@]12O[C@@H]1OC=C2F | +101 | 237
C=CC(P)CBr | Br.C=CC(=C)P | +67 | 240
OC1NOC1(Br)Br | Br.O=C(Br)C1NO1 | +22 | 211
BrNN(Br)C1COCO1 | Br.Br/N=N\C1COCO1 | -65 | 107
C[C@@]1(F)ON[C@](O)(Br)O1 | Br.CC1(F)ONC(=O)O1 | -19 | 71
CC/C(Br)=C(/C)N | Br.CC=C=C(C)N | +138 | 278